Isomers, calculated energies in kcal/mol (electronic energies, gas phase; best shapes found; machine-learned potential, ±0.7 kcal/mol)

O/N=C1/CCOC1/C=C/Cl < ONC1=CCOC1/C=C/Cl < ON[C@]12C=CO[C@H]1[C@H]2CCl < C=C[C@]1(NO)O[C@@H]1/C=C/Cl
0, 14, 18, 30